Easiest reactions found, calculated (gas phase, electronic energies; reactants and products apart; closed-shell steps only)

# C=[N+]1[BH2-]C(N)C1.O=CC1NCS1

| product | barrier (kcal/mol) | reaction energy (kcal/mol) |
|---|---|---|
| N[C@H]1[BH2-][N+](C[C@H](O)[C@H]2NCS2)=C1 | 36.6 ± 0.8 | -20.2 ± 0.8 |

# CN1N=COC(=N)[SiH2]1

| product | barrier (kcal/mol) | reaction energy (kcal/mol) |
|---|---|---|
| CN1N=CO[SiH2]1.[C-]#[NH+] | 23.9 ± 0.6 | -1.1 ± 0.6 |
| [C-]#[N+]N(C)[SiH2]C(=N)O | 57.9 ± 0.6 | 21.7 ± 0.6 |

# CO[C@]1(C)NC[C@H]1N

| product | barrier (kcal/mol) | reaction energy (kcal/mol) |
|---|---|---|
| C=C1NCC1N.CO | 61.8 ± 0.6 | 22.4 ± 0.6 |
| C=N.CO/C(C)=C/N | 67.8 ± 2.1 | 22.2 ± 0.6 |
| CNCC(N)C(C)=O | 71.9 ± 0.6 | -19.3 ± 0.6 |
| CO[C@]1(C)N[CH-][C@H]1[NH3+] | 83.0 ± 0.6 | 82.4 ± 0.6 |

# C=C(C)CC(=S)C(C)CC

| product | barrier (kcal/mol) | reaction energy (kcal/mol) |
|---|---|---|
| C=C.C=C(C)C/C(S)=C\C | 51.8 ± 0.7 | 30.3 ± 0.7 |
| CC[C@H](C)[C@H]1C=C(C)CS1 | 52.7 ± 0.7 | -14.8 ± 0.7 |
| C=C1CC(S)(C(C)CC)C1 | 56.5 ± 0.7 | 11.1 ± 0.7 |
| CC[C@H](C)C1=C[C@@H](C)CS1 | 61.4 ± 0.8 | -16.5 ± 0.7 |
| C=C1CS[C@H]([C@@H](C)CC)C1 | 63.2 ± 2.1 | -10.7 ± 0.7 |
| CC/C(C)=C1/CC(C)CS1 | 63.9 ± 0.7 | -17.0 ± 0.7 |
| C=C(C)CC=S.C=CCC | 73.0 ± 2.1 | 30.4 ± 0.7 |
| CCC(C)C(=S)C=C(C)C | 76.3 ± 0.7 | -2.4 ± 0.7 |
| CCC1CC(C)(C)CC1=S | 94.5 ± 0.8 | -18.0 ± 0.7 |

# NOC(F)C=O.S=CNS

| product | barrier (kcal/mol) | reaction energy (kcal/mol) |
|---|---|---|
| NO[C@H](F)[C@H](O)SNC=S | 39.8 ± 0.7 | -20.4 ± 0.7 |
| NO[C@H](F)[C@@H](O)N(S)C=S | 46.8 ± 0.7 | -16.7 ± 0.7 |

# O=C1NC(=S)C(=O)S1

| product | barrier (kcal/mol) | reaction energy (kcal/mol) |
|---|---|---|
| O=C1N=C(S)C(=O)S1 | 44.2 ± 0.6 | 10.3 ± 0.6 |
| N=C1SC1=O.O=C=S | 50.2 ± 0.6 | 38.4 ± 0.6 |
| O=C1SC(O)=NC1=S | 51.3 ± 0.6 | 16.5 ± 0.6 |
| O=C=NC(=S)C(=O)S | 75.5 ± 0.6 | 17.8 ± 0.6 |

# CC(C)(C)[CH+]Cl

| product | barrier (kcal/mol) | reaction energy (kcal/mol) |
|---|---|---|
| C[C+](C)C(C)Cl | 0.4 ± 0.4 | -8.9 ± 0.4 |

# C[C@H]1C[C@@H](C)[C@@](C)(Cl)C1

| product | barrier (kcal/mol) | reaction energy (kcal/mol) |
|---|---|---|
| CC1=C[C@@H](C)C[C@H]1C.Cl | 44.3 ± 0.6 | 18.3 ± 0.6 |
| C=CC[C@H](C)C[C@H](C)Cl | 106.1 ± 0.6 | 20.4 ± 0.6 |
| C=CCC(C)C(C)(C)Cl | 107.8 ± 0.7 | 18.6 ± 0.6 |